Calculated reactions (electronic energies, gas phase; closed-shell steps only; machine-learned potential)

Start: N=C(N)CC1CO1
* NC(N)=CC1CO1, Ea = 61 ± 1 kcal/mol  ([1,3] hydrogen shift)
* N=C(N)/C=C/CO, Ea = 61 ± 1 kcal/mol
* CC(=O)CC(=N)N, Ea = 62 ± 2 kcal/mol
* N=C(N)CCC=O, Ea = 64 ± 2 kcal/mol
* N.N#CCC1CO1, Ea = 66 ± 1 kcal/mol  (loss of ammonia)
* C=CCOC(=N)N, Ea = 82 ± 1 kcal/mol
* CC1CO1.N=C=N, Ea = 101 ± 1 kcal/mol

Start: CC(=O)Nc1cncs1
* C/C(O)=N\c1cncs1, Ea = 44 ± 1 kcal/mol  ([1,3] hydrogen shift)
* C=C(O)Nc1cncs1, Ea = 69 ± 1 kcal/mol  ([1,3] hydrogen shift)
* O=C1CC2(C=NCS2)N1, Ea = 83 ± 1 kcal/mol
* C=C=O.N=C1CN=CS1, Ea = 83 ± 1 kcal/mol  (loss of ketene)
* C.O=C=Nc1cncs1, Ea = 85 ± 1 kcal/mol  (loss of methane)
* CC12NC1(/C=N\C=S)O2, Ea = 85 ± 1 kcal/mol

Start: c1ncc(C2CC2)s1
* C/C=C/c1cncs1, Ea = 63 ± 2 kcal/mol
* C=CCc1cncs1, Ea = 63 ± 2 kcal/mol
* C=C/C=C1\CN=CS1, Ea = 73 ± 1 kcal/mol
* C1=NC2CCC=C1S2, Ea = 86 ± 2 kcal/mol  ([1,5] shift of a group)
* S=CN=C=CC1CC1, Ea = 93 ± 1 kcal/mol
* C1=NCS[C@]12[C@@H]1C[C@@H]12, Ea = 98 ± 1 kcal/mol

Start: c1ncc(C2CCC2)s1
* CC/C=C/c1cncs1, Ea = 71 ± 2 kcal/mol
* C1=NC2CCCC=C1S2, Ea = 85 ± 2 kcal/mol  ([1,5] shift of a group)
* S/C=N\C=C=C1CCC1, Ea = 95 ± 1 kcal/mol
* S=CN=C=CC1CCC1, Ea = 97 ± 1 kcal/mol

Start: Nc1ccc(-c2cncs2)cc1
* N=C1C=CC(c2cncs2)=CC1, Ea = 82 ± 1 kcal/mol  (hydrogen shift)

Start: C=Cc1cncs1
* C1=NC2CC=C2S1, Ea = 57 ± 1 kcal/mol  (ring closure (ring of 4))
* C=C=C1CN=CS1, Ea = 98 ± 1 kcal/mol  ([1,3] hydrogen shift)
* C=CC=C=NC=S, Ea = 99 ± 1 kcal/mol
* C=C=C=C/N=C\S, Ea = 105 ± 1 kcal/mol
* C1=C2C3CC([N-]1)[S+]23, Ea = 106 ± 1 kcal/mol